Computed barriers and reaction energies (gas phase, electronic energies; relative to separate molecules; products apart, ions in contact; closed-shell steps only)

CC[C@@H]([C@@H](C)CO)[CH2:1][CH2:2][Cl:3]>>CC[C@@H]([C@@H](C)CO)[CH:1]=[CH2:2].[ClH:3]
broken C1–H4, C2–Cl3; formed Cl3–H4
barrier 62.4 ± 0.7 kcal/mol; ΔE 18.0 ± 0.7 kcal/mol

CC[C@H:1]([CH2:2]CCl)[C@@H:3](C)CO>>CC[CH2:1][C:3](C)(CO)[CH2:2]CCl
broken C1–C2, C3–H4; formed C1–H4, C2–C3
barrier 126.2 ± 2.1 kcal/mol; ΔE -1.1 ± 0.7 kcal/mol

* * *

CC(C)(C)/[NH+:2]=[CH:1]/[CH2:3]C#[CH:4]>>C(=[CH2:3])=[CH2:4].CC(C)(C)[N+:2]#[CH:1]
broken C1–C3, N2–H5; formed C4–H5
barrier 54.5 ± 0.7 kcal/mol; ΔE 34.8 ± 0.6 kcal/mol

C#CC/C=[NH+:1]/[C:2](C)(C)[CH3:3]>>C#CC/C=[NH+:1]/[CH2:3][CH:2](C)C
broken N1–C2, C3–H4; formed N1–C3, C2–H4
barrier 59.4 ± 0.7 kcal/mol; ΔE 5.3 ± 0.6 kcal/mol

CC(C)(C)/[NH+]=C/[CH2:1]C#[CH:2]>>CC(C)(C)/[NH+]=C/[CH:1]=C=[CH2:2]
broken C1–H3; formed C2–H3
barrier 62.3 ± 0.8 kcal/mol; ΔE -5.5 ± 0.6 kcal/mol

* * *

CC(O)(Cl)C[SH:3].ClC1=[CH:1]C[N:2]=C1>>C[C@](O)(Cl)C[S:3][C@H:1]1C[NH:2]C=C1Cl
broken S3–H4; formed C1–S3, N2–H4
barrier 38.7 ± 0.8 kcal/mol; ΔE -10.9 ± 0.8 kcal/mol

CC(O)(Cl)C[SH:3].ClC1=[CH:1]C[N:2]=C1>>CC(O)(Cl)C[S:3][N:2]1C=C(Cl)[CH2:1]C1
broken S3–H4; formed C1–H4, N2–S3
barrier 45.8 ± 2.2 kcal/mol; ΔE -2.2 ± 0.8 kcal/mol

CC(O)(Cl)C[SH:3].Cl[C:1]1=[CH:2]CN=C1>>C[C@](O)(Cl)C[S:3][C@@H:2]1CN=C[C@H:1]1Cl
broken S3–H4; formed C1–H4, C2–S3
barrier 59.0 ± 0.8 kcal/mol; ΔE -14.9 ± 0.8 kcal/mol

CC(Cl)(CS)[OH:3].Cl[C:1]1=[CH:2]CN=C1>>C[C@](Cl)(CS)[O:3][C@H:2]1CN=C[C@@H:1]1Cl
broken O3–H4; formed C1–H4, C2–O3
barrier 60.0 ± 0.8 kcal/mol; ΔE -7.4 ± 0.8 kcal/mol

* * *

O[C:2]1([CH3:1])N=NC=[CH:3]1>>O[C:2]1=NN=C[CH:3]1[CH3:1]
broken C1–C2; formed C1–C3
barrier 34.5 ± 0.5 kcal/mol; ΔE -14.3 ± 0.5 kcal/mol

O[C:2]1([CH3:1])C=CN=[N:3]1>>O[c:2]1ccn[n:3]1[CH3:1]
broken C1–C2; formed C1–N3
barrier 38.6 ± 0.5 kcal/mol; ΔE -24.2 ± 0.5 kcal/mol

C[C:1]1(O)C=CN=[N:2]1>>C/[C:1](O)=C/C=[N+]=[N-:2]
broken C1–N2
barrier 39.0 ± 2.1 kcal/mol; ΔE 6.8 ± 0.5 kcal/mol

C[C:1]1([OH:2])N=NC=[CH:3]1>>C[C:1]1=NN=C[CH:3]1[OH:2]
broken C1–O2; formed O2–C3
barrier 45.1 ± 0.5 kcal/mol; ΔE -2.1 ± 0.5 kcal/mol

C[C:1]1([OH:2])C=CN=[N:3]1>>C[C:1](/C=C\N=[NH:3])=[O:2]
broken C1–N3, O2–H4; formed N3–H4
barrier 45.7 ± 0.5 kcal/mol; ΔE 8.9 ± 0.5 kcal/mol

C[C:1]1([OH:2])C=CN=[N:3]1>>C[c:1]1ccn[n:3]1[OH:2]
broken C1–O2; formed O2–N3
barrier 59.2 ± 0.5 kcal/mol; ΔE 6.5 ± 0.5 kcal/mol